Calculated reaction path (gas phase, electronic energies; ±0.7 kcal/mol)

C/N=C/C(=N\N)C(=S)N=N → CN/C=C(\N=N)C(=S)N=N ([1,5] hydrogen shift)

Start (Å)
C -1.691 1.362 2.152
N -1.014 1.070 0.903
C -0.244 0.046 0.890
C 0.503 -0.361 -0.295
N 0.502 0.260 -1.455
N -0.227 1.331 -1.602
C 1.324 -1.558 -0.243
S 1.475 -2.592 1.009
N 2.149 -1.763 -1.387
N 1.724 -2.600 -2.201
H -1.450 0.642 2.938
H -2.767 1.362 1.980
H -1.413 2.361 2.481
H -0.105 -0.580 1.773
H -0.790 1.670 -0.820
H -0.181 1.759 -2.506
H 2.437 -2.666 -2.937

Saddle point (Å), 8.2 kcal/mol above the start
C -1.707 1.474 1.991
N -0.962 1.038 0.830
C -0.200 -0.012 0.876
C 0.533 -0.417 -0.275
N 0.495 0.265 -1.440
N -0.266 1.304 -1.464
C 1.352 -1.601 -0.237
S 1.520 -2.643 1.012
N 2.173 -1.796 -1.387
N 1.733 -2.610 -2.216
H -1.529 0.809 2.837
H -2.770 1.483 1.761
H -1.407 2.485 2.261
H -0.105 -0.598 1.787
H -0.844 1.482 -0.328
H -0.224 1.754 -2.370
H 2.444 -2.673 -2.955

Product (Å), +2.3 kcal/mol from the start
C -1.711 1.445 2.058
N -0.988 1.066 0.864
C -0.191 0.020 0.799
C 0.525 -0.376 -0.325
N 0.527 0.282 -1.543
N -0.205 1.315 -1.629
C 1.330 -1.571 -0.252
S 1.486 -2.604 1.009
N 2.161 -1.789 -1.390
N 1.746 -2.640 -2.196
H -1.487 0.738 2.852
H -2.783 1.437 1.869
H -1.417 2.443 2.378
H -0.085 -0.585 1.692
H -1.057 1.602 -0.003
H -0.084 1.673 -2.577
H 2.467 -2.712 -2.923

Bond lengths, start to saddle to product (Å; atoms in order): N6–H15 1.02, 1.29, 1.86; N2–H15 1.84, 1.25, 1.02